Calculated reactions (gas phase, no zero-point energy; relative to separate molecules; closed-shell steps only; from a machine-learned potential)

reaction, barrier (eV)
O=C[C@H]1[C@H]2SCOCN12 -> O/C=C\C1N=COCS1 | 1.70 ± 0.03
O=C[C@H]1[C@H]2SCOCN12 -> C=[N+]1[C@H]2[C@@H]([O-])OCS[C@H]21 | 2.13 ± 0.03
O=C[C@H]1[C@H]2SCOCN12 -> O/C=C1\C2SCOCN12 | 3.09 ± 0.03
O=C[C@H]1[C@H]2SCOCN12 -> O=CCC1N=COCS1 | 3.19 ± 0.09
O=C[C@H]1[C@H]2SCOCN12 -> O=CC1=NCOCSC1 | 3.28 ± 0.03
COCC[C@H](F)[Si@@H](O)F -> C=CCOC.O[SiH](F)F | 2.00 ± 0.03
COCC[C@H](F)[Si@@H](O)F -> CC[C@H](F)[Si@@](O)(F)OC | 2.90 ± 0.03
COCC[C@H](F)[Si@@H](O)F -> CO[SiH](O)F.FC1CC1 | 3.06 ± 0.03
COCC[C@H](F)[Si@@H](O)F -> COCC/C=[Si](/O)F.F | 3.56 ± 0.03
COCC[C@H](F)[Si@@H](O)F -> C=C(F)[SiH](O)F.COC | 3.78 ± 0.09
N#CC1(Cl)SC=C1N -> N#C/C(Cl)=C(/N)C=S | 0.97 ± 0.09
N#CC1(Cl)SC=C1N -> N#CC1=S2(Cl)=CC12N | 1.78 ± 0.02
N#CC1(Cl)SC=C1N -> N=C=CSC(Cl)=C=N | 2.56 ± 0.02
C=C(O)[C@H](C)[C@H](N)CS -> C[C@@H]1[C@H](N)CS[C@@]1(C)O | 1.88 ± 0.03
C=C(O)[C@H](C)[C@H](N)CS -> C=C(O)[C@H](C)[C@H]([NH3+])[CH-]S | 2.71 ± 0.03
C=C(O)[C@H](C)[C@H](N)CS -> C=C(O)/C(C)=C/CS.N | 2.95 ± 0.03
C=C(O)[C@H](C)[C@H](N)CS -> C[C@@H]1[C@@H](CS)N[C@@]1(C)O | 3.02 ± 0.03
C=C(O)[C@H](C)[C@H](N)CS -> C#C[C@H](C)[C@H](N)CS.O | 3.55 ± 0.03
C=C(O)[C@H](C)[C@H](N)CS -> C=C(O)C(C)C=N.CS | 4.39 ± 0.03
C=NC(=S)C#N.S[C-]1C2O[S+]12 -> N#CC1=NC[C@H]2OS[C@@]2(S)S1 | 0.39 ± 0.03
C=NC(=S)C#N.S[C-]1C2O[S+]12 -> C=N[C@](S)(C#N)[C@H]1OSC1=S | 0.53 ± 0.03
C=NC(=S)C#N.S[C-]1C2O[S+]12 -> C=NC1=C=N[C@]2(S)SO[C@@H]2S1 | 1.15 ± 0.03
CCC(N)C(=O)CN -> C=C.N/C=C(\O)CN | 2.62 ± 0.03
CCC(N)C(=O)CN -> CC[C@H](N)[C@]1(O)CN1 | 2.68 ± 0.02
CCC(N)C(=O)CN -> CC/C(N)=C(\O)CN | 3.11 ± 0.02
CCC(N)C(=O)CN -> CCC=N.CN.[C-]#[O+] | 3.61 ± 0.03
CC1CPC1=S.N=C=C=CN=N -> C[C@H]1CP[C@]12SNN=CC2=C=N | 0.66 ± 0.04
CC1CPC1=S.N=C=C=CN=N -> CC1C[PH]23NN=CC(=C=N)C12S3 | 0.79 ± 0.04
CC1CPC1=S.N=C=C=CN=N -> C[C@H]1CP([C@H](C#CN)N=N)C1=S | 1.55 ± 0.04
C=C=C=C[SiH2]C -> C=C=C1C[SiH]1C | 2.65 ± 0.09
C=C=C=C[SiH2]C -> CC#CC1C[SiH2]1 | 3.11 ± 0.09
CC1=C(N=O)CC1CN -> C=C1/C(=N\O)CC1CN | 1.19 ± 0.09
CC1=C(N=O)CC1CN -> C=C(N=O)/C(C)=C/CN | 1.64 ± 0.09
CC1=C(N=O)CC1CN -> C=N.CC1=CCC1N=O | 2.37 ± 0.09
CC1=C(N=O)CC1CN -> C[C@H]1/C(=N\[O-])C[C@@H]1C=[NH2+] | 2.57 ± 0.09
CC1=C(N=O)CC1CN -> C=C1CC(N=O)=C1C.N | 2.82 ± 0.09
COC1=NP1CPC -> C=PC.COC1N=P1 | 1.60 ± 0.03
COC1=NP1CPC -> C=PC.COC1=NP1 | 1.69 ± 0.03
COC1=NP1CPC -> C=P/C(=N/PC)OC | 2.46 ± 0.03
COC1=NP1CPC -> COC(=N)/P=C/PC | 2.57 ± 0.02
CC1(O)C[SiH2]1.OCC1=C(O)C1 -> CC(O)C[SiH2]OC1=C(CO)C1 | 0.95 ± 0.03
C[C@H](C[SiH3])[C@@H](C)N(C)CF -> CF.C[C@@H]1C[SiH2]N(C)[C@@H]1C | 3.77 ± 0.03
C[C@H](C[SiH3])[C@@H](C)N(C)CF -> C.C[C@@H]1C[SiH2]N(CF)[C@@H]1C | 3.95 ± 0.03
C[C@H](C[SiH3])[C@@H](C)N(C)CF -> C/C=C(/C)N(C)CF.C[SiH3] | 4.66 ± 0.03